Easiest reactions found, calculated (gas phase, no zero-point energy; reactants and products apart; closed-shell steps only)

reaction, reaction energy, barrier (eV)
C=[B-](S)C#[O+].FC1(Cl)NOO1>>O=C(Cl)NOCB(S)C(=O)F  -5.17 ± 0.03  0.15 ± 0.04
C[C@@]12COC(=O)[C@]1(N)C2>>CC1(C)COC(=O)C1=N  -0.37 ± 0.03  2.72 ± 0.09
C[C@@]12COC(=O)[C@]1(N)C2>>C=C1COC(O)=C(N)C1  0.75 ± 0.03  3.30 ± 0.03
C[C@@]12COC(=O)[C@]1(N)C2>>C[C@]1(C=O)C[C@@]1(N)C=O  0.90 ± 0.03  3.70 ± 0.03
C[C@@]12COC(=O)[C@]1(N)C2>>CC1=COC(O)=C(N)C1  0.49 ± 0.03  3.86 ± 0.03
C[C@@]12COC(=O)[C@]1(N)C2>>CC1COC(=O)C(=N)C1  -0.27 ± 0.03  3.92 ± 0.09
C[C@@]12COC(=O)[C@]1(N)C2>>CC1(CO)CC1=N.[C-]#[O+]  1.92 ± 0.03  4.42 ± 0.03
C=COCCP.COC(=O)C=S>>C=C[S+](/C=C(/[O-])OC)OCCP  0.49 ± 0.04  2.67 ± 0.09
C=COCCP.COC(=O)C=S>>C=COCC(P)C=S.COC=O  -0.01 ± 0.04  3.65 ± 0.04
N=C=C=O.O=C(F)OCS>>N=CC(=O)SCOC(=O)F  -2.38 ± 0.03  0.62 ± 0.03
N=C=C=O.O=C(F)OCS>>O=C(O)F.[O-]C1=C=[NH+]CS1  -1.18 ± 0.03  1.13 ± 0.03
N=C=C=O.O=C(F)OCS>>N=C=C(O)SCOC(=O)F  -1.28 ± 0.03  1.50 ± 0.03
C[C@H]1N[C@H](N)N1.NC12CC1=N2>>C[C@@H]1N[C@@H](N)N1[C@H]1CC(N)=N1  -2.95 ± 0.03  0.69 ± 0.04
C1CC2(NS2)S1.CC1=CC(C)S1>>CC1=[S+][C@@H](C)[C@H]1N[C@@]1([S-])CCS1  0.25 ± 0.09  0.91 ± 0.04